Calculated reactions, lowest barriers found (gas phase, no zero-point energy; products apart; closed-shell steps only)

**COCP(C)C(N)=C=O**
* COCP1CC1(N)C=O, barrier 47.9 ± 0.7 kcal/mol, ΔE +0.8 ± 0.6 kcal/mol
* CP1COCC1(N)C=O, barrier 52.0 ± 0.7 kcal/mol, ΔE -18.7 ± 0.6 kcal/mol
* COCC(=O)/C(N)=P/C, barrier 63.5 ± 0.7 kcal/mol, ΔE -11.5 ± 0.6 kcal/mol  ([1,3] shift of a group)
* CO/C=P\C.NC#CO, barrier 63.7 ± 0.6 kcal/mol, ΔE +58.5 ± 0.6 kcal/mol
* COCP(C)C(=N)C=O, barrier 84.0 ± 0.7 kcal/mol, ΔE -2.8 ± 0.6 kcal/mol  ([1,3] hydrogen shift)

**CC1(C(N)=S)C=CC1**
* C=C/C=C(/C)C(N)=S, barrier 32.5 ± 0.6 kcal/mol, ΔE -11.2 ± 0.6 kcal/mol  (ring opening)
* C=C/C=C(\C)C(N)=S, barrier 35.4 ± 0.6 kcal/mol, ΔE -11.9 ± 0.6 kcal/mol  (ring opening)
* CC1(C(=N)S)C=CC1, barrier 38.3 ± 0.6 kcal/mol, ΔE +11.1 ± 0.6 kcal/mol  ([1,3] hydrogen shift)
* CC1=CCC1.N=C=S, barrier 58.9 ± 0.6 kcal/mol, ΔE +16.2 ± 0.6 kcal/mol

**CO[C@@]1(N)C=C(N)O[C@H]1C**
* CC1OC(N)=CC1=N.CO, barrier 40.6 ± 0.7 kcal/mol, ΔE +5.8 ± 0.7 kcal/mol  (loss of methanol)
* C=CC(N)(CC(N)=O)OC, barrier 66.0 ± 0.7 kcal/mol, ΔE -8.9 ± 0.7 kcal/mol
* CO[C@@]1(N)C=C([NH-])[OH+][C@H]1C, barrier 66.1 ± 0.7 kcal/mol, ΔE +54.6 ± 0.7 kcal/mol  ([1,3] hydrogen shift)
* C=CC(N)(/C=C(/N)O)OC, barrier 66.3 ± 0.7 kcal/mol, ΔE +11.8 ± 0.7 kcal/mol
* CO[C@@]1(N)CC(=N)O[C@H]1C, barrier 66.3 ± 0.7 kcal/mol, ΔE -8.2 ± 0.7 kcal/mol  ([1,3] hydrogen shift)

**CC[C@@]1(C)P[C@H]1N**
* CC/C(C)=C(\N)P, barrier 49.7 ± 2.1 kcal/mol, ΔE -1.3 ± 0.5 kcal/mol
* C/C=C(\C)C(N)P, barrier 56.8 ± 0.5 kcal/mol, ΔE +4.1 ± 0.5 kcal/mol

**C=C(PN)C(=O)C(C)CC**
* CCC(C)C(=O)/C(C)=P\N, barrier 46.9 ± 0.7 kcal/mol, ΔE -12.1 ± 0.7 kcal/mol  ([1,3] hydrogen shift)
* CC[C@@H](C)C(=O)[C@@]1(C)NP1, barrier 77.4 ± 0.7 kcal/mol, ΔE +5.9 ± 0.7 kcal/mol

**[BH2-]1CN2OCNC2=[NH+]1**
* O=CNC1=NC[BH2-][NH2+]1, barrier 64.2 ± 2.1 kcal/mol, ΔE -29.6 ± 0.6 kcal/mol